Loss of acetylene, calculated barrier and reaction energy (gas phase, no zero-point energy; products apart; closed-shell steps only; ±0.7 kcal/mol)

barrier, reaction energy in kcal/mol
- C=CO/C(=C\C)P(C)C → C#C.CCC(=O)P(C)C: 62, 22
- C=CC1C=C(C)CC1 → C#C.CC1C=CCC1: 77, 42
- C#C[C@@](C)(CC)[C@@H](C)[C@@H](C)Cl → C#C.C=C(CC)[C@@H](C)[C@@H](C)Cl: 103, 25
- C#C[C@@](C)(CC)[C@@H](C)[C@@H](C)Cl → C#C.C/C=C(/C)[C@@H](C)[C@@H](C)Cl: 106, 23